Easiest reactions found, calculated (electronic energies, gas phase; products apart; closed-shell steps only; from a machine-learned potential)

From CCC(C)(OC)OC
* C=C(CC)OC.CO, Ea = 2.77 ± 0.01 eV; energy change 0.88 ± 0.01 eV  (loss of methanol)
* C/C=C(\C)OC.CO, Ea = 2.89 ± 0.01 eV; energy change 0.93 ± 0.01 eV  (loss of methanol)
* CCC(C)=O.COC, Ea = 3.36 ± 0.01 eV; energy change 0.36 ± 0.01 eV
* C.CC=C(OC)OC, Ea = 4.39 ± 0.01 eV; energy change 0.96 ± 0.01 eV  (loss of methane)
* C.CCCC(=O)OC, Ea = 4.45 ± 0.09 eV; energy change -0.72 ± 0.01 eV  (loss of methane)
* CC.CCC(=O)OC, Ea = 5.07 ± 0.09 eV; energy change -0.63 ± 0.01 eV  (loss of ethane)
* CCCC(OC)OC, Ea = 5.56 ± 0.02 eV; energy change 0.20 ± 0.01 eV


From CC#CC(CC(=O)OC)(OC)OC
* C=O.CC=C=C(CC(=O)OC)OC, Ea = 2.35 ± 0.02 eV; energy change 0.55 ± 0.02 eV  (loss of formaldehyde)
* C=C(OC)OC(C)=C=C(OC)OC, Ea = 2.38 ± 0.02 eV; energy change 1.41 ± 0.02 eV  ([3,3] sigmatropic shift)
* C=C=O.COC(C)=C=C(OC)OC, Ea = 3.57 ± 0.02 eV; energy change 2.07 ± 0.02 eV  (loss of ketene)
* COC1=CC(OC)(OC)C=C(C)O1, Ea = 3.99 ± 0.03 eV; energy change -0.28 ± 0.02 eV


From CC[C@@](Br)(OCN)[C@@H](N)Cl
* CCC(Br)(C=N)OCN.Cl, Ea = 0.97 ± 0.03 eV; energy change 0.78 ± 0.03 eV  (loss of hydrogen chloride)
* CC/C(Br)=C(\N)Cl.NCO, Ea = 3.45 ± 0.03 eV; energy change 0.90 ± 0.03 eV
* C/C=C(/Br)C(N)Cl.NCO, Ea = 3.47 ± 0.03 eV; energy change 0.84 ± 0.03 eV


From COC(CC1CO1)OC
* COC(CCC=O)OC, Ea = 2.58 ± 0.09 eV; energy change -0.97 ± 0.02 eV
* COC(CC(C)=O)OC, Ea = 2.68 ± 0.09 eV; energy change -1.24 ± 0.02 eV
* COC(/C=C/CO)OC, Ea = 2.78 ± 0.02 eV; energy change -0.37 ± 0.02 eV
* COC(/C=C\CO)OC, Ea = 2.80 ± 0.02 eV; energy change -0.29 ± 0.02 eV
* C.COC(=O)CC1CO1, Ea = 3.79 ± 0.09 eV; energy change -0.82 ± 0.02 eV  (loss of methane)


From C/C=C1\CC(C#N)=NP1
* C/C=C\C[C-](C#N)[N+]#P, Ea = 1.99 ± 0.03 eV; energy change 0.96 ± 0.03 eV
* C/C=C1\CC(C#N)=[NH+][P-]1, Ea = 2.06 ± 0.03 eV; energy change 0.33 ± 0.03 eV  ([1,2] hydrogen shift)
* CCC1=PN=C(C#N)C1, Ea = 3.20 ± 0.09 eV; energy change -0.29 ± 0.03 eV  ([1,3] hydrogen shift)
* C=CC1=[PH]=NC(C#N)C1, Ea = 3.44 ± 0.03 eV; energy change 1.85 ± 0.03 eV  ([1,6] hydrogen shift)
* C/C=C1\CC(C#N)N=P1, Ea = 3.78 ± 0.09 eV; energy change 0.01 ± 0.03 eV  ([1,3] hydrogen shift)


From C=C=C1C/C1=C/CCl
* C=CC1=C(C(=C)Cl)C1, Ea = 1.63 ± 0.02 eV; energy change -0.60 ± 0.03 eV  ([1,5] shift of a group)
* C=CC1=C(/C=C/Cl)C1, Ea = 1.76 ± 0.02 eV; energy change -0.59 ± 0.02 eV  ([1,5] hydrogen shift)
* C#CC1=C(CCCl)C1, Ea = 2.44 ± 0.02 eV; energy change 0.16 ± 0.02 eV  ([1,5] hydrogen shift)